Isomers by computed energy, kcal/mol (electronic energies, gas phase; best shapes found)

| isomer | energy |
|---|---|
| CC(Cl)CC/C(CC=O)=N/O | 0.0 |
| C[C@]1(Cl)CC[C@@]1(CC=O)NO | 16.4 ± 0.8 |
| C[C@]1(Cl)CC[C@@]1(/C=C\O)NO | 20.5 ± 0.8 |

| isomer | energy |
|---|---|
| C/N=C(Br)/C=N/C | 0.0 |
| CN=C=C(Br)NC | 22.2 ± 0.5 |
| C=[NH+][C-](Br)/C=N/C | 24.9 ± 0.5 |
| C/N=C(\Br)[C]NC | 29.2 ± 0.5 |

| isomer | energy |
|---|---|
| C/C=C(/C)NC=S | 0.0 |
| C/C=C(\N)CC=S | 12.0 ± 0.5 |
| C/C=C1/CC(S)N1 | 21.6 ± 0.5 |
| CCC1=[NH+]C([S-])C1 | 38.6 ± 0.5 |
| C/C=C(\[NH-])CC=[SH+] | 62.7 ± 2.1 |

| isomer | energy |
|---|---|
| CCC(S)OS#N | 0.0 |
| CCC1ONSS1 | 7.3 ± 0.5 |
| CCC(S)ON=S | 22.6 ± 0.5 |
| CCC([S-])O[NH+]=S | 52.3 ± 2.1 |

| isomer | energy |
|---|---|
| CSC(=S)C(=O)/C(C)=C1/CN1 | 0.0 |
| CSC(=S)/C(O)=C(\C)C1=NC1 | 1.8 ± 0.8 |
| C=C1NOC(C(=S)SC)=C1C | 6.3 ± 0.8 |

| isomer | energy |
|---|---|
| C/C(=C/C(=C/N)CS)CCl | 0.0 |
| C/C(=C\C(=C/N)CS)CCl | 0.9 ± 0.7 |
| CC(/C=C(\C=N)CS)CCl | 1.9 ± 0.7 |
| C[C@]1(CCl)C[C@]2(CS2)[C@H]1N | 4.1 ± 0.7 |
| CC(C=N)(/C=C/CS)CCl | 5.7 ± 0.7 |
| C[C@]1(CCl)C=C(CS)[C@H]1N | 11.2 ± 0.7 |
| C[C@]1(CCl)C[C@@]2(CS)N[C@@H]12 | 19.9 ± 0.7 |